Loss of water, calculated barrier (gas phase, electronic energies; closed-shell steps only; machine-learned potential)

barrier in eV
CS[C@@H]1NN[C@]1(O)C(=S)CN → CSC1NN=C1C(=S)CN.O: 2.67 ± 0.03
C=CC(N)O/C=C/O → C#COC(N)C=C.O: 3.41 ± 0.02
C[C@@H](O)[C@@]1(S)C=CCC1 → C=CC1(S)C=CCC1.O: 3.14 ± 0.03
C=C1NC[SiH2]CC1(O)Cl → C=C1NC[SiH2]C=C1Cl.O: 3.04 ± 0.03
CC(O)(C#CCCl)CO → C=C(C#CCCl)CO.O: 3.17 ± 0.03
CC(O)(C#CCCl)CO → CC(=C=C=CCl)CO.O: 3.04 ± 0.03
C[SiH](O)PO → C[SiH]1OP1.O: 2.58 ± 0.02
C/N=N/C(O)(F)F → C=NN=C(F)F.O: 3.83 ± 0.02
CC[C@@](O)(OC)[C@H](C)N → C/C=C(\OC)C(C)N.O: 3.03 ± 0.03
C#C/C(O)=C(\C)C(C)O → C#CC(=O)/C(C)=C/C.O: 1.28 ± 0.02
CNC(O)(O)CP → C/N=C(\O)CP.O: 2.11 ± 0.02